Computed reactions and their energies (gas phase, no zero-point energy; reactants and products apart; ±2 kJ/mol)

reactant: C([N:3]1COC[CH:2]1[CH3:1])#[N:4]
product: C(=[N:3]COC[CH:2]=[CH2:1])=[NH:4]
bonds: broken C1–H5, C2–N3; formed N4–H5
reaction energy: 82 kJ/mol

reactant: C[CH:1]1[CH2:2]OC[N:3]1C#[N:4]
product: C/[CH:1]=[CH:2]/OC[N:3]=C=[NH:4]
bonds: broken C1–N3, C2–H5; formed N4–H5
reaction energy: 58 kJ/mol

reactant: N#C[N:3]1COC[CH:2]1[CH3:1]
product: N#C[NH:3]COC[CH:2]=[CH2:1]
bonds: broken C1–H4, C2–N3; formed N3–H4
reaction energy: 69 kJ/mol

reactant: C[CH:1]1[CH2:2]OC[N:3]1C#[N:4]
product: C/[CH:1]=[CH:2]\OC[N:3]=C=[NH:4]
bonds: broken C1–N3, C2–H5; formed N4–H5
reaction energy: 66 kJ/mol

reactant: N#C[N:3]1COC[CH:2]1[CH3:1]
product: N#C[N:3]1COC[CH2:2][CH2:1]1
bonds: broken C1–H4, C2–N3; formed C1–N3, C2–H4
reaction energy: -6 kJ/mol

reactant: C[CH:1]1COCN1[C:2]#[N:3]
product: C[C:1]12COCN1[C:2]2=[NH:3]
bonds: broken C1–H4; formed C1–C2, N3–H4
reaction energy: 97 kJ/mol

reactant: CS/[CH:3]=C1/C[C:2](C)([NH:1]C)[NH:4]1
product: CS[CH2:3]C(C/[C:2](C)=[N:1]/C)=[NH:4]
bonds: broken N1–H5, C2–N4; formed C3–H5
reaction energy: -51 kJ/mol

reactant: CS/C=C1/C[C:2](C)([NH:1]C)[NH:3]1
product: CS/C=C1/C[C:2](C)=[N:3]1.C[NH2:1]
bonds: broken N1–C2, N3–H4; formed N1–H4
reaction energy: 87 kJ/mol

reactant: CNC1(C)C/C(=C/[S:1][CH3:2])[NH:3]1
product: CNC1(C)CC(C=[S:1])=[N:3]1.[CH4:2]
bonds: broken S1–C2, N3–H4; formed C2–H4
reaction energy: 65 kJ/mol

reactant: C1C[C:1]2(C[CH2:2]2)S1.ClC1=[C:3]2C[C:4]12Cl
product: ClC1=[C:4](Cl)C[C@@:3]12[C@@:1]1(CCS1)C[CH2:2]2
bonds: broken C1–C2, C3–C4; formed C1–C3, C2–C3
reaction energy: -352 kJ/mol

reactant: COCC(C)(N)[N:1]([CH3:2])[F:3]
product: COCC(C)(N)[N:1]=[CH2:2].[FH:3]
bonds: broken N1–F3, C2–H4; formed F3–H4
reaction energy: -131 kJ/mol

reactant: COC[C:1](C)([NH2:2])[N:3](C)F
product: COC[C:1](C)=[NH:2].C[NH:3]F
bonds: broken C1–N3, N2–H4; formed N3–H4
reaction energy: 76 kJ/mol

reactant: COC[C:1](C)([NH2:2])[N:3]([CH3:4])[F:5]
product: COC[C:1](C)=[NH:2].[FH:5].[NH:3]=[CH2:4]
bonds: broken C1–N3, N2–H6, N3–F5, C4–H7; formed N3–H7, F5–H6
reaction energy: -59 kJ/mol

reactant: CO[CH2:1][C:2](C)(N(C)F)[NH2:3]
product: CO/[CH:1]=[C:2](\C)N(C)F.[NH3:3]
bonds: broken C1–H4, C2–N3; formed N3–H4
reaction energy: 73 kJ/mol

reactant: C#CC(=[NH:1])[NH:2]CC
product: C#C/C([NH2:1])=[N:2]\CC
bonds: broken N2–H3; formed N1–H3
reaction energy: 4 kJ/mol

reactant: C#CC(=[NH:1])[NH:2][CH2:3][CH3:4]
product: C#CC([NH2:1])=[NH:2].[CH2:3]=[CH2:4]
bonds: broken N2–C3, C4–H5; formed N1–H5
reaction energy: 105 kJ/mol

reactant: C#[C:1][C:2](=N)[NH:3]CC
product: C#[CH:1].CC[N:3]=[C:2]=N
bonds: broken C1–C2, N3–H4; formed C1–H4
reaction energy: 106 kJ/mol

reactant: N=C(NC[CH3:3])[C:2]#[CH:1]
product: N=C1NC[CH2:3][C:2]1=[CH2:1]
bonds: broken C3–H4; formed C1–H4, C2–C3
reaction energy: -132 kJ/mol

reactant: CC[NH:4]C([C:2]#[CH:1])=[NH:3]
product: CC/[N:4]=C1/[C:2](=[CH2:1])[NH:3]1
bonds: broken N4–H5; formed C1–H5, C2–N3
reaction energy: 98 kJ/mol

reactant: C#[C:1][C:2](NCC)=[NH:3]
product: C#[CH:1].CCN[C:2]#[N:3]
bonds: broken C1–C2, N3–H4; formed C1–H4
reaction energy: 89 kJ/mol

reactant: C=C1[C@H](N)[C@@:1]12/C(=[CH:3]/Cl)[NH:2]2
product: C=C1[C@H](N)[C@:1]12C(=[NH:2])[C@H:3]2Cl
bonds: broken C1–N2; formed C1–C3
reaction energy: -32 kJ/mol

reactant: N[C@H]1[C:2](=[CH2:1])[C@@:3]12N/C2=[CH:4]\Cl
product: NC([C:2]#[CH:1])[C:3]1=C([CH2:4]Cl)N1
bonds: broken C1–H5, C2–C3; formed C4–H5
reaction energy: 75 kJ/mol

reactant: C1=COC([OH:1])=[C:2]=N1
product: c1coc(=[O:1])[cH:2]n1
bonds: broken O1–H3; formed C2–H3
reaction energy: -277 kJ/mol

reactant: O[C:1]1=C=NC=C[O:2]1
product: O[C:1]#C/N=C\C=[O:2]
bonds: broken C1–O2
reaction energy: -18 kJ/mol

reactant: OC1=C=[N:1][CH:2]=[CH:3][O:4]1
product: OC(C#[N:1])=[O:4].[CH:2]#[CH:3]
bonds: broken N1–C2, C3–O4
reaction energy: -112 kJ/mol

reactant: [SiH3]C(C=[C:2]=NCCCP)=[CH2:1]
product: [SiH3]C1=C/[C:2](=N\CCCP)[CH2:1]1
bonds: formed C1–C2
reaction energy: -1 kJ/mol

reactant: C=C([SiH3])C=C=[N:1]CCC[PH2:2]
product: C=C([SiH3])/C=[C-]/[NH+:1]1CCC[PH:2]1
bonds: broken P2–H3; formed N1–P2, N1–H3
reaction energy: 119 kJ/mol

reactant: [SiH3]C(C=C=[N:2][CH2:3]CCP)=[CH2:1]
product: [SiH3]/C(=C/C#[N:2])[CH2:1][CH2:3]CCP
bonds: broken N2–C3; formed C1–C3
reaction energy: -118 kJ/mol

reactant: [SiH3]C(C=C=N[CH2:2]CCP)=[CH2:1]
product: [SiH3]/C(=C/[C]/N=[CH:2]\CCP)[CH3:1]
bonds: broken C2–H3; formed C1–H3
reaction energy: 84 kJ/mol